Easiest reactions found, calculated (electronic energies, gas phase; reactants and products apart; closed-shell steps only)

**CN.N#CCCS**

| product | barrier (kJ/mol) | reaction energy (kJ/mol) | kind |
|---|---|---|---|
| CNC(=N)CCS | 213 ± 2 | -62 ± 2 | addition |


**C#[N+][O-].[N-]=[N+]=NCC1CO1**

| product | barrier (kJ/mol) | reaction energy (kJ/mol) | kind |
|---|---|---|---|
| C1=N/[N+](=N/CC2CO2)O[N-]1 | 114 ± 3 | -27 ± 3 | [3+2] cycloaddition |
| [CH]N1OCC(CN=[N+]=[N-])O1 | 240 ± 3 | 98 ± 3 |  |
| [C-]#[N+]OCC1CO1.[N-]=[N+]=N | 321 ± 9 | 67 ± 3 |  |


**C#CCN=[N+]=[N-].CN=[N+]=[N-]**

| product | barrier (kJ/mol) | reaction energy (kJ/mol) | kind |
|---|---|---|---|
| Cn1nncc1CN=[N+]=[N-] | 76 ± 3 | -298 ± 3 | [3+2] cycloaddition |
| Cn1cc(CN=[N+]=[N-])nn1 | 78 ± 3 | -299 ± 3 | [3+2] cycloaddition |


**C=NCSC(C)(O)NC**

| product | barrier (kJ/mol) | reaction energy (kJ/mol) | kind |
|---|---|---|---|
| C=[NH+]C[S-].CNC(C)=O | 103 ± 3 | 97 ± 3 |  |
| C=NCS.CNC(C)=O | 115 ± 3 | -6 ± 3 |  |
| C=NCSC(C)=O.CN | 171 ± 3 | 22 ± 3 | loss of methylamine |
| C=NCS/C(C)=N/C.O | 236 ± 3 | 42 ± 3 | loss of water |


**FB(F)F.OCS**

| product | barrier (kJ/mol) | reaction energy (kJ/mol) | kind |
|---|---|---|---|
| [OH2+]CS[B-](F)(F)F | 114 ± 2 | 58 ± 2 | addition |
| F.OCSB(F)F | 138 ± 2 | 78 ± 2 |  |


**CC(S)N(C)F.NC1=NCS1**

| product | barrier (kJ/mol) | reaction energy (kJ/mol) | kind |
|---|---|---|---|
| CC(S)N(C)F.N=C1NCS1 | 121 ± 3 | 2 ± 3 | hydrogen shift, carried by another molecule |


**O=C=C=NC(=O)OC1=CC1**

| product | barrier (kJ/mol) | reaction energy (kJ/mol) | kind |
|---|---|---|---|
| O=C=NC(=C=O)C1CC1=O | 73 ± 3 | -242 ± 3 | [3,3] sigmatropic shift |


**CC1=C=CN=C1.C[C@H]1[C@H]2N[C@@]12C**

| product | barrier (kJ/mol) | reaction energy (kJ/mol) | kind |
|---|---|---|---|
| CC1=C=C[N-][C@@H]1[C@]1(C)[NH+]=C[C@@H]1C | 35 ± 9 | -174 ± 9 |  |
| C[C@@]1([C@]2(C)C3=CN[C@@H]32)[C@H]2N[C@]21C | 277 ± 9 | -3 ± 9 |  |


**C=[N+](C)[O-].SCC1CC1**

| product | barrier (kJ/mol) | reaction energy (kJ/mol) | kind |
|---|---|---|---|
| CN(O)CSCC1CC1 | 59 ± 3 | -81 ± 3 | addition |


**C=P.N#CCCS**

| product | barrier (kJ/mol) | reaction energy (kJ/mol) | kind |
|---|---|---|---|
| CPN=C=CCS | 114 ± 2 | -31 ± 2 | addition |
| CPSCCC#N | 133 ± 2 | -162 ± 2 | addition |
| PCN=C=CCS | 153 ± 2 | 32 ± 2 | addition |
| C=P/N=C/CCS | 219 ± 2 | -50 ± 2 | addition |


**CN[C@H]1C[C@@H](O)N(N)C1**

| product | barrier (kJ/mol) | reaction energy (kJ/mol) | kind |
|---|---|---|---|
| C/N=C/CC(O)N(C)N | 406 ± 3 | 40 ± 3 |  |
| C/N=C\CC(O)N(C)N | 422 ± 3 | 56 ± 3 |  |


**CSCS**

| product | barrier (kJ/mol) | reaction energy (kJ/mol) | kind |
|---|---|---|---|
| C=S.CS | 176 ± 1 | 109 ± 1 | loss of methanethiol |
| C=[S+][CH2-].S | 274 ± 1 | 224 ± 1 | loss of hydrogen sulfide |
| CCSS | 353 ± 2 | -30 ± 1 |  |
| CSC=S.[H][H] | 360 ± 1 | 104 ± 1 | loss of hydrogen |